Easiest computed reactions found for CC(=C=O)C(C)(C)C, by partner (gas phase, no zero-point energy; relative to separate molecules; machine-learned potential, ±0.6 kcal/mol)

| partner | products | barrier (kcal/mol) | reaction energy (kcal/mol) |
|---|---|---|---|
| nitrone | C/C(=C1\OCN(C)O1)C(C)(C)C | 11.5 | -19.9 |
| hydrogen chloride | CC(C(=O)Cl)C(C)(C)C | 13.0 | -28.1 |
| formic acid | CC(C(=O)OC=O)C(C)(C)C | 14.1 | -25.0 |
| phosphaethene | C=C(C(=O)PC)C(C)(C)C | 21.2 | -32.4 |
| hydrogen fluoride | CC(C(=O)F)C(C)(C)C | 28.4 | -31.2 |